[R]c1ccco1 with phosphaethene (addition): calculated barriers for 12 substituents R (electronic energies, gas phase; relative to separate molecules; lowest routes found; ±0.6 kcal/mol)

R = methoxy: C=P.COc1ccco1 → C=PC1(OC)C=CCO1

R,barrier / kcal/mol,reaction energy / kcal/mol
oxiranyl,35.9,-4.5
fluoro,34.5,-13.9
dimethylphosphino,36.9,-4.7
trimethylsilyl,36.9,-2.5
hydroxymethyl,35.0,-7.1
methylsulfinyl,38.0,-10.8
vinyl,37.1,-0.2
H,37.1,-4.6
silyl,38.1,-1.8
carboxy,38.1,-2.0
methoxy,34.1,-7.8
ethynyl,37.5,-1.1